Lowest calculated barriers found (electronic energies, gas phase; products apart; from a machine-learned potential, ±0.6 kcal/mol)

**CSC(O)(O)CC#N**

| product | reaction energy (kcal/mol) | barrier (kcal/mol) | kind |
|---|---|---|---|
| CS.N#CCC(=O)O | +0.4 | 39.6 | loss of methanethiol |
| CSC(=O)CC#N.O | +0.8 | 43.6 | loss of water |
| C=C=N.CSC(=O)O | +20.0 | 47.2 |  |
| CS/C(O)=C\C#N.O | +14.8 | 66.2 | loss of water |